Calculated reactions (gas phase, electronic energies; reactants and products apart; closed-shell steps only)

reactant: CC[C@H](CO)[C@H]([C:2]#[C:1]C)[SH:3]
product: CC[C@H](CO)[C@@H]1/[C:2](=[CH:1]\C)[S:3]1
bonds: broken S3–H4; formed C1–H4, C2–S3
reaction energy: -8.1 ± 0.7 kcal/mol
barrier: 60.7 ± 0.7 kcal/mol

reactant: C[C:1]#C[C@H:2](S)[C@@H:3](CO)[CH2:4]C
product: C/[CH:4]=[CH:3]\CO.C[CH:1]=C=[CH:2]S
bonds: broken C2–C3, C4–H5; formed C1–H5
reaction energy: +26.2 ± 0.7 kcal/mol
barrier: 62.1 ± 0.7 kcal/mol

reactant: CC[C@@H]([C@H:3]([C:2]#[C:1]C)[SH:4])[CH2:5]O
product: CC[C@H]1[CH:3]=[C:2]([SH:4])[C@@H:1](C)[C@H:5]1O
bonds: broken C3–S4, C5–H6; formed C1–C5, C1–H6, C2–S4
reaction energy: -31.7 ± 0.7 kcal/mol
barrier: 74.0 ± 2.1 kcal/mol

reactant: CC[C@H](C[OH:5])[C@H:3]([C:2]#[C:1]C)[SH:4]
product: CC[C@@H]1C[O:5][C@@H:1](C)[C:2]([SH:4])=[CH:3]1
bonds: broken C3–S4, O5–H6; formed C1–O5, C1–H6, C2–S4
reaction energy: -26.6 ± 0.7 kcal/mol
barrier: 80.8 ± 0.7 kcal/mol

reactant: C=C/[N:1]=C/[CH2:2]O.N=c1ss[cH:4][cH:3]1
product: C=C[N:1](/C=[CH:2]\O)[CH:4]1SSC(=N)[CH2:3]1
bonds: broken C2–H5; formed N1–C4, H5–C3
reaction energy: -9.5 ± 0.8 kcal/mol
barrier: 38.5 ± 0.9 kcal/mol

reactant: C=C/N=C/C[OH:1].N=c1ss[cH:3][cH:2]1
product: C=C/N=C/C[O:1][CH:2]1C(=N)SS[CH2:3]1
bonds: broken O1–H4; formed O1–C2, H4–C3
reaction energy: -3.2 ± 0.8 kcal/mol
barrier: 64.4 ± 0.8 kcal/mol

reactant: N=c1c[cH:3]ss1.OC/[CH:2]=N/C=[CH2:1]
product: N=c1c[c:3]([CH:2](CO)/N=C/[CH3:1])ss1
bonds: broken C3–H4; formed C1–H4, C2–C3
reaction energy: -25.4 ± 0.8 kcal/mol
barrier: 64.9 ± 0.8 kcal/mol

reactant: C[C@H:1]1[C@@H:2]2[CH2:3][N:4]2[O:5][C@@:6]1(C)CCl
product: C/[CH:1]=[CH:2]/[N:4]=[CH2:3].C[C:6](CCl)=[O:5]
bonds: broken C1–C6, C2–C3, N4–O5
reaction energy: -19.0 ± 0.7 kcal/mol
barrier: 46.8 ± 0.7 kcal/mol

reactant: C[C@@H]1[C@](C)(CCl)O[N:3]2[C@H:1]1[CH2:2]2
product: C[C@@H]1[C@](C)(CCl)O[N:3]=[C:1]1[CH3:2]
bonds: broken C1–H4, C2–N3; formed C2–H4
reaction energy: -28.7 ± 0.7 kcal/mol
barrier: 50.9 ± 2.1 kcal/mol

reactant: C[C@H]1[C@@H]2[CH2:1][N:2]2[O:3][C@@]1(C)CCl
product: C[C@@H]([C@@H]1[CH:1]=[N:2]1)[C@](C)(CCl)[OH:3]
bonds: broken C1–H4, N2–O3; formed O3–H4
reaction energy: -14.5 ± 0.7 kcal/mol
barrier: 64.3 ± 0.7 kcal/mol

reactant: C[C@H]1[C@@H]2CN2[O:1][C@@:2]1(C)[CH2:3]Cl
product: C[C@@H]([C@@H]1CN1[OH:1])/[C:2](C)=[CH:3]/Cl
bonds: broken O1–C2, C3–H4; formed O1–H4
reaction energy: +11.3 ± 0.7 kcal/mol
barrier: 68.5 ± 0.7 kcal/mol